Calculated barriers (gas phase, no zero-point energy; relative to separate molecules; from a machine-learned potential)

reaction, barrier (kcal/mol)
CC(C=O)NS.O=NC#CO>>CC(C=O)N(S)C(O)=C=NO  6.8 ± 0.8
CC(C=O)NS.O=NC#CO>>CC(C=O)NS.N#CC(=O)O  18.5 ± 0.8
CC(C=O)NS.O=NC#CO>>CC(C=O)N[S-].O=[NH+]C#CO  19.4 ± 2.2
CC(C=O)NS.O=NC#CO>>C/C(=C\O/C(O)=C/N=O)NS  26.0 ± 0.8